Calculated barriers (electronic energies, gas phase; relative to separate molecules; closed-shell steps only; from a machine-learned potential)

CC1(/C(=N/[CH2:2][PH2:3])[CH3:1])NP1>>CC1(C(N=[CH2:2])=[CH2:1])NP1.[PH3:3]
broken C1-H4, C2-P3; formed P3-H4
barrier 60.3 ± 0.6 kcal/mol

CC1(/[C:1](C)=[N:2]/C[PH2:3])NP1>>C[C@]1([C@@H:1](C)[N:2]2C[PH:3]2)NP1
broken P3-H4; formed C1-H4, N2-P3
barrier 66.8 ± 2.1 kcal/mol

O=[C:1]1[O:2]C(Cl)=C[CH:3]1F>>F/[CH:3]=C\C(Cl)=[O:2].[O+]#[C-:1]
broken C1-O2, C1-C3
barrier 39.2 ± 0.6 kcal/mol

O=[C:1]1[O:2]C(Cl)=C[CH:3]1F>>O=[CH:1]/[C:3](F)=C\C(Cl)=[O:2]
broken C1-O2, C3-H4; formed C1-H4
barrier 57.5 ± 0.6 kcal/mol

O=[C:1]1[O:2]C(Cl)=[CH:3][CH:4]1F>>O=[C:1]=[C:4](F)[CH2:3]C(Cl)=[O:2]
broken C1-O2, C4-H5; formed C3-H5
barrier 66.0 ± 0.6 kcal/mol

CCOC[N:1]=[S:2].O=[C:3]1C(F)=[C:4]1Cl>>CCOC[n:1]1[s:2][c:3](=O)c(F)[c:4]1Cl
broken C3-C4; formed N1-C4, S2-C3
barrier 15.5 ± 2.2 kcal/mol